Calculated reactions, lowest barriers found (gas phase, electronic energies; products apart; ±0.7 kcal/mol)

reaction, barrier, reaction energy (kcal/mol)
COP(=O)(O)OCC(C)=O -> C=C(O)COP(=O)(O)OC | 38.6 | 11.6
COP(=O)(O)OCC(C)=O -> COP1(=O)OCC(C)(O)O1 | 41.0 | 3.3
COP(=O)(O)OCC(C)=O -> COP1(O)(O)OC=C(C)O1 | 47.9 | 20.9
COP(=O)(O)OCC(C)=O -> C=C1COP(O)(O)(OC)O1 | 53.1 | 20.0
COP(=O)(O)OCC(C)=O -> CC(=O)COP1(O)(O)CO1 | 69.0 | 46.2
COP(=O)(O)OCC(C)=O -> C.COP1(=O)OCC(=O)O1 | 77.3 | 8.6